Computed reactions, easiest found (electronic energies, gas phase; products apart; closed-shell steps only; machine-learned potential)

**C=NP**
- C=[NH+][PH-]: barrier 51.5 ± 0.2 kcal/mol, reaction energy 12.4 ± 0.2 kcal/mol
- C#[N+][PH-].[H][H]: barrier 58.3 ± 0.2 kcal/mol, reaction energy 50.0 ± 0.2 kcal/mol
**C=C(C)C(=N)CCl**
- CC1=C(CCl)NC1: barrier 56.5 ± 0.5 kcal/mol, reaction energy 19.2 ± 0.5 kcal/mol
- C=C(C)/C(N)=C\Cl: barrier 64.1 ± 0.5 kcal/mol, reaction energy 7.0 ± 0.5 kcal/mol
- CC1(C)C(=N)C1Cl: barrier 72.6 ± 0.5 kcal/mol, reaction energy 24.0 ± 0.5 kcal/mol
- CC1(C)N=C1CCl: barrier 74.1 ± 2.1 kcal/mol, reaction energy 23.2 ± 0.5 kcal/mol
**C=C(C)C(=C)C(=C)[SiH3]**
- C=C(C)C1=C([SiH3])CC1: barrier 39.6 ± 0.6 kcal/mol, reaction energy 2.9 ± 0.6 kcal/mol
- C#CC.C=C=C(C)[SiH3]: barrier 81.8 ± 0.6 kcal/mol, reaction energy 47.2 ± 0.6 kcal/mol